Easiest reactions found, calculated (gas phase, no zero-point energy; reactants and products apart; closed-shell steps only; ±0.7 kcal/mol)

reaction, reaction energy, barrier (kcal/mol)
C=[O+][O-].COOC>>C=O.COOCO  -97  25
C=[O+][O-].COOC>>COOCCOO  -52  26
C=[O+][O-].COOCc1ccc(C#N)cc1>>COOC[C@@]12C=CC(C#N)=C[C@@H]1OOC2  -30  8
C=[O+][O-].COOCc1ccc(C#N)cc1>>COOCC1=CC=C(C#N)[C@@H]2COO[C@H]12  -34  9
C=[O+][O-].COOCc1ccc(C#N)cc1>>C=O.COOCC1=C[C@@H]2O[C@]2(C#N)C=C1  -45  17
C=[O+][O-].COOCC(=O)O>>COOCC1(O)OCOO1  -41  -1
C=[O+][O-].COOCC(=O)O>>COO/C=C(/O)OCOO  -21  16
C=[O+][O-].COOCC(=O)O>>O=C(O)COOCCOO  -50  26
C=[O+][O-].COOCC(=O)O>>C=O.COOCC(=O)[OH+][O-]  31  28
C#[N+][O-].COOCB(O)O>>COOCB(O)O/N=C\O  -30  24
C#[N+][O-].COOCB(O)O>>COOC(/C=N\O)B(O)O  -36  47
C#[N+][O-].COOCB(O)O>>C#N.COOCB(O)OO  17  76
Br.COOCc1ccc(C(F)(F)F)cc1>>COOCC1=CC=C(C(F)(F)F)CC1Br  8  43
Br.COOCc1ccc(C(F)(F)F)cc1>>COOCC1(Br)C=CC(C(F)(F)F)=CC1  11  44
Br.COOCc1ccc(C(F)(F)F)cc1>>COOCC1=C[C@@H](Br)[C@H](C(F)(F)F)C=C1  12  46
COOCCC#N.Cl>>COOCCC(=N)Cl  -5  33